Computed reactions, easiest found (electronic energies, gas phase; from a machine-learned potential, ±0.03 eV)

[BH3-]O/C(COC(F)(F)F)=[S+]\C

| product | barrier (eV) | reaction energy (eV) | kind |
|---|---|---|---|
| BOC(COC(F)(F)F)SC | 0.85 | -1.30 | [1,3] hydrogen shift |
| [BH3-][O+](C)C(=S)COC(F)(F)F | 2.93 | 1.05 | [1,3] shift of a group |
| BOC(C)(OC(F)(F)F)SC | 3.08 | -1.39 |  |
| BOC(F)(COC(F)F)SC | 3.78 | -0.93 |  |